Calculated reactions, lowest barriers found (gas phase, no zero-point energy; products apart; machine-learned potential, ±0.6 kcal/mol)

# C=N[C@@]1(Cl)CC[SiH2][C@@H]1C

| product | reaction energy (kcal/mol) | barrier (kcal/mol) | kind |
|---|---|---|---|
| C=N/C(=C\C)CC[SiH2]Cl | -12.8 | 29.1 |  |
| CC1[SiH2]CC/C1=N\CCl | 3.6 | 35.3 | [1,3] shift of a group |
| C=NC1=CC[SiH2]C1C.Cl | 19.1 | 35.6 | loss of hydrogen chloride |
| C=C[SiH2]CC/C(Cl)=N/C | 13.5 | 49.8 |  |